Calculated relative energies of isomers, kJ/mol (gas phase, electronic energies; best shapes found; machine-learned potential, ±2 kJ/mol)

isomer,energy
CC(N)Oc1nc(=N)[pH]o1,0
CC(N)OC(=O)N=C=NP,29
CC(N)O/C(=N/C#N)OP,56

isomer,energy
COC(=O)CCCBr,0
COCCCC(=O)Br,69
CO/C(O)=C/CCBr,108
CO/C(O)=C\CCBr,120

isomer,energy
C=C1C=NN=CC1C,0
CC1=CN=N[C@H]2C[C@@H]12,35
C=C1CN=N[C@H]2C[C@@H]12,66
C=C1[C@H]2N=NC[C@@]12C,93
C=C1[C]NN=CC1C,115
C=C1C=NN[C]C1C,116

isomer,energy
CC1(O)CC(=O)CC1=O,0
C=C1OC(=O)CC1(C)O,9
C=C1OC(O)=CC1(C)O,101
C=C(O)C(C)(O)C=C=O,135
C#COC/C(O)=C(\C)O,292

isomer,energy
O=[N+]([O-])N[C@H]1C[C@@H](S)CO1,0
[O-]/[N+](O)=N\[C@H]1C[C@@H](S)CO1,37
N=[N+]([O-])O[C@H]1C[C@@H](S)CO1,50

isomer,energy
C=C[C@H]1C[C@@H](CC(=O)O)CCO1,0
C=C[C@H]1C[C@@H](CC(=O)O)[C@H](C)O1,2
C=C[C@H](CC(=O)O)C[C@@H](O)C=C,57
C=C[C@H](C=C(O)O)C[C@@H](O)C=C,152